Lowest calculated barriers found (gas phase, no zero-point energy; reactants and products apart; from a machine-learned potential)

reaction, reaction energy, barrier (kJ/mol)
FC1=CCN=N1.N/C(Br)=C/O -> N[C@]1(Br)[C@@H](O)[C@H]2CN1N=C2F | -104 ± 3 | 81 ± 3
FC1=CCN=N1.N/C(Br)=C/O -> N[C@]1(Br)[C@@H]2CN(N=C2F)[C@H]1O | -120 ± 3 | 104 ± 3
FC1=CCN=N1.N/C(Br)=C/O -> N[C@](Br)(C=O)[C@H]1CN=N[C@@H]1F | -145 ± 3 | 157 ± 3
C=C1PC(=C)S1.SC1CC=CO1 -> C=C1P=C(C[C@H]2CC[C@H](S)O2)S1 | -121 ± 4 | 84 ± 4
C=C1PC(=C)S1.SC1CC=CO1 -> C=C1P=C(C[C@H]2CO[C@@H](S)C2)S1 | -107 ± 4 | 124 ± 4
C=C1PC(=C)S1.SC1CC=CO1 -> C=C1SC(=P)C[C@H]2C[C@H](S)O[C@@H]12 | -150 ± 4 | 224 ± 9
C=C1PC(=C)S1.SC1CC=CO1 -> C=C1SC(=P)C[C@H]2O[C@H](S)C[C@@H]12 | -158 ± 4 | 241 ± 9
C=C/C(Cl)=C/N(C)C -> CN(C)C1CC=C1Cl | 42 ± 2 | 140 ± 2
C=C/C(Cl)=C/N(C)C -> C/C=C(/Cl)[C]N(C)C | 113 ± 2 | 209 ± 2
C=C/C(Cl)=C/N(C)C -> C/C=C(/Cl)C1CN1C | 33 ± 2 | 333 ± 2
CO/C(Cl)=C(\C)CSC -> C=C(C)C(Cl)OC.C=S | 109 ± 3 | 189 ± 3
CO/C(Cl)=C(\C)CSC -> C=C(C)C(Cl)(OC)SC | 9 ± 3 | 258 ± 9
CO/C(Cl)=C(\C)CSC -> C=S.COC(Cl)=C(C)C | 111 ± 3 | 278 ± 9
CO/C(Cl)=C(\C)CSC -> CSCC(C)(C)C(=O)Cl | -117 ± 3 | 316 ± 9
COP(C)C1(N)CC1 -> COP1(C)=C(N)CC1 | 82 ± 2 | 151 ± 2
COP(C)C1(N)CC1 -> CCC(=N)P(C)OC | -39 ± 2 | 257 ± 9
COP(C)C1(N)CC1 -> COP(C)C1([NH3+])[CH-]C1 | 283 ± 2 | 297 ± 2
NC/C(=C/O)OC(=O)F -> F.O=C1NC/C(=C/O)O1 | -26 ± 3 | 117 ± 3
NC/C(=C/O)OC(=O)F -> NC[C@]1(C=O)O[C@]1(O)F | 78 ± 3 | 157 ± 3
NC/C(=C/O)OC(=O)F -> O=C(F)NC/C(O)=C/O | -49 ± 3 | 181 ± 3
NC/C(=C/O)OC(=O)F -> NC=C=CO.O=C(O)F | 103 ± 3 | 227 ± 3
NC/C(=C/O)OC(=O)F -> NCC(=O)C=O.O=CF | 56 ± 3 | 273 ± 3
NC/C(=C/O)OC(=O)F -> C=N.O=C(F)O/C=C\O | 99 ± 3 | 338 ± 3
NC/C(=C/O)OC(=O)F -> N/C=C1\O[C@H](F)O[C@@H]1O | 7 ± 3 | 375 ± 3
CC(=C=C=O)OC1=CC1 -> CC#CC(=O)C1CC1=O | -119 ± 2 | 120 ± 2
CC(=C=C=O)OC1=CC1 -> C#CCC(=C=O)C(C)=O | -212 ± 2 | 128 ± 2
CC(=C=C=O)OC1=CC1 -> CC1=C(C=O)C2(C=C2)O1 | -61 ± 2 | 205 ± 2
CC(=C=C=O)OC1=CC1 -> C=C=C=C=O.O=C1CC1 | 32 ± 2 | 233 ± 2
CN=C(O)O.N#CF -> CN(C(=N)F)C(=O)O | -215 ± 2 | -2 ± 2
CN=C(O)O.N#CF -> C=NC(O)(O)/N=C/F | -69 ± 2 | 165 ± 2
CN=C(O)O.N#CF -> C=NC(O)(O)C(=N)F | -85 ± 2 | 188 ± 2
CN=C(O)O.N#CF -> C/N=C(\O)OC(=N)F | -104 ± 2 | 206 ± 2